Calculated reactions (gas phase, no zero-point energy; closed-shell steps only; machine-learned potential)

reactant: CC(C)[CH:3]([CH:2]=C=[CH2:1])[NH2:4]
product: C([CH3:1])#[CH:2].CC(C)[CH:3]=[NH:4]
bonds: broken C2-C3, N4-H5; formed C1-H5
barrier: 49 ± 1 kcal/mol

reactant: CC(C)C(C=C=[CH2:1])[NH2:2]
product: CC(C)C([CH-]C#[CH:1])[NH3+:2]
bonds: broken C1-H3; formed N2-H3
barrier: 56 ± 1 kcal/mol

reactant: C=C=[CH:1][CH:2](C(C)C)[NH2:3]
product: C=C=[CH2:1].CC(C)[CH:2]=[NH:3]
bonds: broken C1-C2, N3-H4; formed C1-H4
barrier: 70 ± 1 kcal/mol

reactant: C=C=C[CH:1]([NH2:2])[CH:3](C)C
product: C=C=C[CH:1]=[NH:2].C[CH2:3]C
bonds: broken C1-C3, N2-H4; formed C3-H4
barrier: 104 ± 1 kcal/mol

---

reactant: C=C(F)P1N(C)[NH:2][S:1]1
product: C=C(F)P([N+](C)=[NH:2])[S-:1]
bonds: broken S1-N2
barrier: 20 ± 2 kcal/mol

reactant: CN1N[S:3][P:2]1C(F)=[CH2:1]
product: CN1N[S:3][CH2:1]C(F)=[P:2]1
bonds: broken P2-S3; formed C1-S3
barrier: 28 ± 2 kcal/mol

reactant: C=C(F)[P:1]1N(C)N[S:2]1
product: C=C(F)/[P:1]=[N+](/C)N[S-:2]
bonds: broken P1-S2
barrier: 30 ± 2 kcal/mol

reactant: C=C(F)P1S[NH:1][N:2]1C
product: C=C(F)P(S[NH-:1])#[N+:2]C
bonds: broken N1-N2
barrier: 39 ± 2 kcal/mol

---

reactant: C=[C:1](C#[C:2]CC)[C:3](C)(O)[CH3:4]
product: C=[C:1]=C=[CH:2]CC.C[C:3](O)=[CH2:4]
bonds: broken C1-C3, C4-H5; formed C2-H5
barrier: 71 ± 1 kcal/mol

reactant: C=C(C#CCC)[C:1](C)([CH3:2])[OH:3]
product: C=C(C#CCC)[C:1](C)=[CH2:2].[OH2:3]
bonds: broken C1-O3, C2-H4; formed O3-H4
barrier: 73 ± 1 kcal/mol

reactant: CCC#C[C:2](C(C)(O)[CH3:3])=[CH2:1]
product: CCC#C[C@@:2]1([CH3:1])[C@](C)(O)[CH2:3]1
bonds: broken C3-H4; formed C1-H4, C2-C3
barrier: 77 ± 2 kcal/mol

reactant: CCC#C[C:2](C(C)(O)[CH3:3])=[CH2:1]
product: CCC#C[C@:2]1([CH3:1])[C@](C)(O)[CH2:3]1
bonds: broken C3-H4; formed C1-H4, C2-C3
barrier: 77 ± 2 kcal/mol

reactant: CC(C)(O)C(C#[C:2]C[CH3:3])=[CH2:1]
product: CC(C)(O)C(=C=[C:2]1C[CH2:3]1)[CH3:1]
bonds: broken C3-H4; formed C1-H4, C2-C3
barrier: 81 ± 1 kcal/mol

reactant: C=[C:1](C#CCC)[C:2](C)(C)[OH:3]
product: C=[CH:1]C#CCC.C[C:2](C)=[O:3]
bonds: broken C1-C2, O3-H4; formed C1-H4
barrier: 86 ± 1 kcal/mol

---

reactant: [NH2+]=C1C([N+]([O-])=[O:2])[CH2:1]1
product: NC1=[CH:1]C1[N+](=O)[OH:2]
bonds: broken C1-H3; formed H3-O2
barrier: 19 ± 1 kcal/mol

reactant: [O-][N+](C1CC1=[NH2+:1])=[O:2]
product: O=[N+](C1CC1=[NH:1])[OH:2]
bonds: broken N1-H3; formed H3-O2
barrier: 23 ± 1 kcal/mol

reactant: [NH2+]=C1C[CH:1]1[N+](=O)[O-:2]
product: NC1=[C:1]([N+](=O)[OH:2])C1
bonds: broken C1-H3; formed H3-O2
barrier: 50 ± 1 kcal/mol

reactant: O=[N+]([O-])[CH:1]1C[C:2]1=[NH2+:3]
product: O=[N+]([O-])[CH2:1]C[C:2]#[NH+:3]
bonds: broken C1-C2, N3-H4; formed C1-H4
barrier: 81 ± 1 kcal/mol